[3,3] sigmatropic shift, calculated (gas phase, electronic energies; ±0.7 kcal/mol)

(reaction energy; kcal/mol)
C#CCOC(=S)CC=C → C=C=CSC(=O)CC=C: -15.7
C#CCOC(=S)CC(=O)O → C=C=CSC(=O)CC(=O)O: -14.5
C#CCOC(=S)CCN → C=C=CSC(=O)CCN: -16.3
C#CCCC(=S)OCCC → C=C=CSC(=C)OCCC: 17.2
S=C(CS)OCc1ccc(Cl)cc1 → C=C1C=CC(Cl)=CC1SC(=O)CS: 17.0
FCC(=S)OCc1ccc(C(F)(F)F)cc1 → C=C1C=CC(C(F)(F)F)=CC1SC(=O)CF: 15.2
CC(=S)OCc1ccccc1 → C=C1C=CC=CC1SC(C)=O: 16.8